Calculated reactions, lowest barriers found (gas phase, no zero-point energy; relative to separate molecules; ±2 kcal/mol)

# C=C(N=O)OC.CC(C)=CF
* COC1=NOC(C)(C)C(F)C1, barrier 15.0 kcal/mol   reaction energy -56.6 kcal/mol  ([4+2] cycloaddition)